Computed reactions, easiest found (gas phase, electronic energies; reactants and products apart; closed-shell steps only; from a machine-learned potential)

Start: CC(Cl)=C=NCl.ClCCCCl
→ CC(Cl)(CCCCl)/C(Cl)=N/Cl: barrier 66.2 ± 0.8 kcal/mol; energy change -39.1 ± 0.8 kcal/mol
→ CC1(Cl)N=C1C(CCl)CCl.Cl: barrier 66.4 ± 0.8 kcal/mol; energy change -25.4 ± 0.8 kcal/mol

* * *

Start: C=C1OCC[C@@]1(O)[C@@H](C)Cl
→ C[C@@H](Cl)[C@]12CCO[C@@]1(C)O2: barrier 54.1 ± 0.7 kcal/mol; energy change +3.2 ± 0.7 kcal/mol
→ C=C(OCC)C(=O)C(C)Cl: barrier 89.9 ± 0.7 kcal/mol; energy change +6.1 ± 0.7 kcal/mol
→ C=C1OCCC1=O.CCCl: barrier 96.2 ± 0.7 kcal/mol; energy change +12.9 ± 0.7 kcal/mol

* * *

Start: OC/N=C1\CN1
→ C=NC(=N)CO: barrier 37.0 ± 0.5 kcal/mol; energy change -26.4 ± 0.4 kcal/mol
→ CC(=N)/N=C/O: barrier 42.7 ± 0.4 kcal/mol; energy change -44.6 ± 0.4 kcal/mol
→ C=O.N=C1CN1: barrier 49.0 ± 0.4 kcal/mol; energy change +16.5 ± 0.4 kcal/mol
→ OCNC1=NC1: barrier 70.5 ± 0.4 kcal/mol; energy change -7.8 ± 0.4 kcal/mol

* * *

Start: C=C=CC(S)CC(C)=O
→ C=C[C@@H]1S[C@@H]1CC(C)=O: barrier 37.6 ± 0.6 kcal/mol; energy change -14.5 ± 0.6 kcal/mol
→ C=C(C)OC(=C)/C=C/S: barrier 52.1 ± 0.6 kcal/mol; energy change +3.6 ± 0.6 kcal/mol
→ CC(=O)CC1C=C(C)S1: barrier 57.9 ± 2.1 kcal/mol; energy change -16.5 ± 0.7 kcal/mol
→ C#C/C=C/CC(C)=O.S: barrier 59.6 ± 0.6 kcal/mol; energy change +21.1 ± 0.6 kcal/mol
→ C=C=CC(S)CC(=C)O: barrier 70.7 ± 0.7 kcal/mol; energy change +13.7 ± 0.6 kcal/mol
→ C=C=CC=S.CC(C)=O: barrier 83.5 ± 0.6 kcal/mol; energy change +18.3 ± 0.6 kcal/mol

* * *

Start: C/C(=C\CO)C(=S)C(O)CN
→ CC1=C([C@@H](O)CN)S[C@@H]1CO: barrier 28.0 ± 0.8 kcal/mol; energy change -1.4 ± 0.8 kcal/mol
→ C/C(=C\CO)[C@@]1(S)O[C@@H]1CN: barrier 53.3 ± 0.8 kcal/mol; energy change +16.9 ± 0.8 kcal/mol
→ C[C@@H](C(=S)[C@@H](O)CN)[C@H]1CO1: barrier 68.9 ± 0.8 kcal/mol; energy change +10.6 ± 0.8 kcal/mol

* * *

Start: C[C@@H]1O[C@H](OO)N1C=O
→ C/C=N/C=O.O=COO: barrier 39.7 ± 0.6 kcal/mol; energy change -0.8 ± 0.6 kcal/mol
→ CC=O.O=C/N=C/OO: barrier 45.9 ± 0.6 kcal/mol; energy change +6.8 ± 0.6 kcal/mol
→ C[C@@H]1O[C@@H]2OO[C@H](O)N21: barrier 53.7 ± 0.6 kcal/mol; energy change +11.5 ± 0.6 kcal/mol
→ C=COC(/N=C/O)OO: barrier 55.0 ± 0.7 kcal/mol; energy change +8.7 ± 0.6 kcal/mol

* * *

Start: CC[C@@]12[C]NO[C@]1(C)O2
→ CCC(=C=N)OC(C)=O: barrier 0.5 ± 0.6 kcal/mol; energy change -61.8 ± 0.6 kcal/mol

* * *

Start: C=NN=C=CN.N#C[C]NC#N
→ C=NN=C=CNC(C#N)NC#N: barrier 10.0 ± 0.8 kcal/mol; energy change -56.6 ± 0.9 kcal/mol